[R]CC=O with methanol (addition): computed barriers for 5 substituents R (gas phase, electronic energies; relative to separate molecules; lowest routes found; machine-learned potential)

R = mercapto: CO.O=CCS → COC(O)CS

barrier, kcal/mol
CO.O=CCF → COC(O)CF: 28.6 ± 0.4
CO.O=CCS → COC(O)CS: 29.7 ± 0.4
CO.O=CCC(F)F → COC(O)CC(F)F: 30.0 ± 0.6
C=CCC=O.CO → C=CCC(O)OC: 30.2 ± 0.3
CC=O.CO → COC(C)O: 31.6 ± 0.2